Computed reactions, easiest found (gas phase, electronic energies; products apart; machine-learned potential)

product, barrier, reaction energy (kJ/mol)

Start: C=CSC(O)O
CC=S.O=CO	113 ± 2	-20 ± 2
C=CSC=O.O	179 ± 2	6 ± 2
C=CSC(=O)O.[H][H]	341 ± 2	20 ± 2

---

Start: O=NC1(O)C(=O)C(=O)C=C1F
O=C=C/C(F)=C(\O)N=O.[C-]#[O+]	145 ± 3	36 ± 3
O=NC1(O)C(=O)C(O)=C=C1F	323 ± 3	212 ± 3
O=N[C@]12O[C@@]1(F)CC(=O)C2=O	348 ± 3	79 ± 3

---

Start: CC(N)C(=C=S)N=C=O
CC(N)C1=NC(=O)C1=S	170 ± 9	43 ± 3
CC1NC(O)=NC1=C=S	198 ± 3	-17 ± 3
C/C(N)=C(C#[S+])/N=C/[O-]	209 ± 3	87 ± 3
CC1NC(=O)N=C1C=S	287 ± 3	-99 ± 3
CC=N.O=C=NC=C=S	316 ± 9	99 ± 3